Calculated barriers (electronic energies, gas phase; relative to separate molecules; closed-shell steps only; machine-learned potential)

# C/C=C\C(=O)O
- C=CC=C(O)O: barrier 40.8 ± 0.3 kcal/mol
- CC1C=C(O)O1: barrier 62.4 ± 0.2 kcal/mol
- C=CC=C=O.O: barrier 62.6 ± 0.3 kcal/mol
- C=CC.O=C=O: barrier 69.5 ± 0.3 kcal/mol
- CCC1OC1=O: barrier 69.8 ± 0.2 kcal/mol
- CC=C=C(O)O: barrier 78.8 ± 0.2 kcal/mol


# C=C/C=C/CC(=O)O.C=CC(=C)C
- C=CC(/C=C/C(=O)O)C(C)(C)C=C: barrier 34.4 ± 0.5 kcal/mol


# CC(=C=N)SS.O=C1CNSC1
- C[C@@](C#N)(SS)[C@]1(O)CNSC1: barrier 15.4 ± 0.8 kcal/mol
- CC(SS)C(=N)OC1=CNSC1: barrier 31.2 ± 0.8 kcal/mol
- CC(C#N)SS.O=C1CNSC1: barrier 36.0 ± 0.8 kcal/mol
- C[C@@](C#N)(O[C@H]1CNSC1)SS: barrier 36.6 ± 0.8 kcal/mol


# C=C(C)C(C)(NCO)OC
- C=C(C)C(C)(N)OC.C=O: barrier 41.8 ± 0.7 kcal/mol
- COC(C)=C(C)C.N=CO: barrier 51.3 ± 0.7 kcal/mol
- COC1(C)NCOC1(C)C: barrier 53.1 ± 0.7 kcal/mol
- C=C(C)C(C)=O.CNCO: barrier 70.9 ± 0.7 kcal/mol
- CO[C@@]1(C)NCOC[C@@H]1C: barrier 73.4 ± 0.7 kcal/mol


# C=C(C)SC.C=CO
- CSC(C)(C)CC=O: barrier 29.6 ± 0.6 kcal/mol
- C=COCC(C)SC: barrier 60.6 ± 0.6 kcal/mol


# CP(C)/C=C/C=C/P(C)C
- CP(C)[C@@H]1C=C[C@H]1P(C)C: barrier 43.8 ± 0.7 kcal/mol


# CO/C=C\C=C\c1ccco1
- CC(/C=C\C=O)c1ccco1: barrier 55.7 ± 0.5 kcal/mol


# CCCC1(C)CCB1C
- CBCC/C(C)=C\CC: barrier 22.3 ± 0.6 kcal/mol
- C=C(CCC)CCBC: barrier 24.9 ± 0.6 kcal/mol
- CBC/C=C(/C)CCC: barrier 43.9 ± 0.6 kcal/mol
- C=BC(C)(CC)CCC: barrier 55.8 ± 0.6 kcal/mol


# C=C(C)OC.CNC
- C=C(C)N(C)C.CO: barrier 46.4 ± 0.6 kcal/mol
- COC(C)(C)N(C)C: barrier 51.9 ± 0.6 kcal/mol
- CNCC(C)(C)OC: barrier 92.3 ± 0.6 kcal/mol


# C=C/C=C\Br.C=C/C=C\OC
- CO[C@@H]1C=CC[C@H](/C=C\Br)C1: barrier 29.1 ± 0.8 kcal/mol
- C=C[C@@H]1CC=C[C@@H](OC)[C@@H]1Br: barrier 31.1 ± 0.8 kcal/mol
- C=C[C@@H]1[C@H](Br)C=CC[C@@H]1OC: barrier 33.1 ± 0.8 kcal/mol
- C=C[C@@H]1[C@@H](Br)[C@H](OC)[C@@H]1C=C: barrier 42.4 ± 2.2 kcal/mol
- C=C=C[C@@H](OC)[C@H](C=C)CBr: barrier 53.3 ± 0.8 kcal/mol
- C=C=C[C@@H](OC)[C@H](C)/C=C\Br: barrier 53.4 ± 0.8 kcal/mol


# CCC(=O)SC(CO)SC
- CCC(=O)OCC(S)SC: barrier 48.0 ± 0.7 kcal/mol
- CCC(O)=S.CS/C=C\O: barrier 54.6 ± 0.7 kcal/mol
- C=C(SC)SC(=O)CC.O: barrier 60.4 ± 0.7 kcal/mol
- CCC=O.CSC(=S)CO: barrier 64.1 ± 0.7 kcal/mol
- CC=C=O.CSC(S)CO: barrier 70.3 ± 0.7 kcal/mol
- CC[C@@]1(O)CS[C@@H](CO)S1: barrier 78.4 ± 0.7 kcal/mol
- CCC(=S)OC.OCC=S: barrier 88.2 ± 0.7 kcal/mol
- C=O.CCC(=O)SCSC: barrier 93.6 ± 0.7 kcal/mol


# COCC(=S)CS
- COCC1(S)CS1: barrier 33.9 ± 0.5 kcal/mol
- C=C(S)CS.C=O: barrier 45.9 ± 0.5 kcal/mol
- CO/C=C(/S)CS: barrier 57.5 ± 0.5 kcal/mol
- COC.S=C1CS1: barrier 78.1 ± 0.5 kcal/mol